Easiest reactions found, calculated (gas phase, electronic energies; products apart; ±0.8 kcal/mol)

Reactions of C=C[C@@H]1C(=O)OC[C@@H]1c1cccs1
→ O=C1/C=C/CC2C=CS/C2=C\CO1: activation energy 50.9 kcal/mol, energy change 28.4 kcal/mol  ([3,3] sigmatropic shift)
→ O=C1OC[C@H]2[C@@H]1[C@H]1C[C@@H]3C=C[C@@]12S3: activation energy 53.3 kcal/mol, energy change 26.0 kcal/mol
Reactions of CC(=O)N[C@@H]1C(=O)OC[C@@H]1[SiH3]
→ C[C@H]1N[C@@H]2C(=O)OC[C@@H]2[SiH2]O1: activation energy 39.8 kcal/mol, energy change -17.6 kcal/mol
→ CC(=O)N/C=C/C[SiH3].O=C=O: activation energy 63.6 kcal/mol, energy change -1.2 kcal/mol  (loss of carbon dioxide)
→ C=C([SiH3])C(NC(C)=O)C(=O)O: activation energy 75.1 kcal/mol, energy change 7.6 kcal/mol
→ CC(=O)N[C@H](C=O)[C@@H]([SiH3])C=O: activation energy 81.3 kcal/mol, energy change 18.0 kcal/mol
→ C.O=C=N[C@@H]1C(=O)OC[C@@H]1[SiH3]: activation energy 88.8 kcal/mol, energy change 19.4 kcal/mol  (loss of methane)
Reactions of C#C[C@@H]1C(=O)OC[C@@H]1c1ccncc1
→ O=C1C=C=CC2C=NC=C/C2=C\CO1: activation energy 49.6 kcal/mol, energy change 42.8 kcal/mol  ([3,3] sigmatropic shift)
→ O=C1OCC(c2ccncc2)C12C=C2: activation energy 69.7 kcal/mol, energy change 13.4 kcal/mol